Isomers, calculated energies in kJ/mol (electronic energies, gas phase; best shapes found; from a machine-learned potential)

CC=C=C(N)C(C)=N < CC#C/C(N)=C(\C)N < C=C(N)C(N)=C=CC < C=C=C=C(N)C(C)N < C=C=[C-]/C([NH3+])=C(\C)N
0, 4 ± 2, 26 ± 2, 65 ± 2, 257 ± 2

C/C=C(/SN=O)C(F)=S < CC(F)C(=C=S)SN=O < CC(F)C(=S)C(=S)N=O < CC(F)C#CSON=S
0, 19 ± 3, 55 ± 9, 174 ± 3

CC1=C(CCl)N=NC1 < C=C1CNN=C1CCl < C=C1CN=NC1CCl < C=C1CN=[NH+][C-]1CCl < N=NC(CCl)=C1CC1 < C=C=C(CCl)[N-][NH+]=C
0, 4 ± 2, 34 ± 2, 87 ± 2, 167 ± 2, 228 ± 2

C[C@@H](S)[C@H]1C(=O)C[C@@H]1C=O < C[C@H]1SC[C@H]2O[C@H](C=O)[C@H]21 < C=C1O[C@H](C=O)[C@H]1[C@@H](C)S
0, 12 ± 3, 79 ± 3

CC(=O)OCCc1cccs1 < C=C(O)OCCc1cccs1 < CC(=O)OCC=C=C/C=C\S
0, 110 ± 3, 206 ± 3

CSC1=CC(=O)OC1([O-])F < CSC1(F)C=C([O-])OC1=O < CSC1([O-])OC(=O)C=C1F
0, 17 ± 3, 72 ± 3